Loss of hydrogen bromide, calculated (gas phase, no zero-point energy; products apart; closed-shell steps only; from a machine-learned potential)

(barrier, reaction energy; kcal/mol)
BrN1S[C@H]2NN[C@H]21 → Br.C1=NNC=NS1: 23.5 ± 0.5, -45.5 ± 0.6
C/C(C#N)=C(/N)Br → Br.CC(=C=N)C#N: 47.2 ± 0.5, +28.1 ± 0.5
Br[C@H]1C[C@H]2CN(C1)O2 → Br.C1=CC2CN(C1)O2: 53.0 ± 0.6, +22.7 ± 0.6
BrCC1=CCCC1 → Br.C=C1C=CCC1: 50.4 ± 0.5, +17.8 ± 0.5
CN(C)NC(=N)Br → Br.CN(C)N=C=N: 30.5 ± 0.6, +22.6 ± 0.6
CC(=O)[C@H](C)[C@@H](O)Br → Br.CC(=O)C(C)C=O: 32.0 ± 0.6, +13.5 ± 0.6
NSP1N[C@H](O)[C@](O)(Br)O1 → Br.NSP1NC(O)C(=O)O1: 13.6 ± 0.7, +2.2 ± 0.8
F/C(Cl)=C(/F)C1(Br)CC1 → Br.F/C(Cl)=C(/F)C1=CC1: 60.7 ± 2.1, +40.7 ± 0.7
CCCCC(C)CBr → Br.CC[C@@H]1C[C@@H](C)C1: 79.7 ± 0.6, +23.9 ± 0.6
CCC(N)(O)C(C)(Br)Br → Br.C=C(Br)C(N)(O)CC: 42.5 ± 0.6, +20.2 ± 0.7